Lowest calculated barriers found (electronic energies, gas phase; relative to separate molecules; products apart, ions in contact; closed-shell steps only)

{"reactant": "CCCBO", "reactions_kcal_mol": [{"product": "BO.C=CC", "barrier": 45.2, "reaction_energy": 33.1, "error": 0.3, "type": "loss of propene"}, {"product": "CCCB=O.[H][H]", "barrier": 58.5, "reaction_energy": 12.5, "error": 0.3, "type": "loss of hydrogen"}, {"product": "C=C.CBO", "barrier": 60.2, "reaction_energy": 23.2, "error": 0.3, "type": "loss of ethylene"}, {"product": "B=O.CCC", "barrier": 64.8, "reaction_energy": 10.7, "error": 0.4}, {"product": "OB1CCC1.[H][H]", "barrier": 66.8, "reaction_energy": 46.3, "error": 0.4, "type": "loss of hydrogen"}]}

{"reactant": "C#CN1C/C(=N/C)C1O", "reactions_kcal_mol": [{"product": "C=C=NC/C(C=O)=N/C", "barrier": 24.7, "reaction_energy": -21.8, "error": 0.6}, {"product": "C#CNC/C(C=O)=N/C", "barrier": 44.3, "reaction_energy": -8.5, "error": 0.6}, {"product": "C#CN1C=C(N=C)C1.O", "barrier": 72.9, "reaction_energy": 22.9, "error": 0.6, "type": "loss of water"}]}

{"reactant": "COC1(C=N)C=CC(=[N+]([O-])[O-])C=C1", "reactions_kcal_mol": [{"product": "COC1C=C([N+](=O)[O-])C=C/C1=C\\[NH-]", "barrier": 20.3, "reaction_energy": 7.7, "error": 0.9, "type": "[1,2] shift of a group"}, {"product": "COC1(C=N)C=CC(=O)C=C1.[N-]=O", "barrier": 83.1, "reaction_energy": 19.8, "error": 2.2}]}

{"reactant": "CC/C(=N\\C)SC", "reactions_kcal_mol": [{"product": "CCC(=S)N(C)C", "barrier": 60.8, "reaction_energy": -4.5, "error": 0.5, "type": "[1,3] shift of a group"}, {"product": "C.C=NC(=C)SC", "barrier": 86.2, "reaction_energy": 26.1, "error": 0.5, "type": "loss of methane"}, {"product": "C=S.CC/C=N\\C", "barrier": 113.3, "reaction_energy": 35.5, "error": 0.5}]}

{"reactant": "C=C(C)C(=C=O)CN", "reactions_kcal_mol": [{"product": "CC1=C(CN)C(=O)C1", "barrier": 28.5, "reaction_energy": -1.6, "error": 0.6, "type": "ring closure (ring of 4)"}, {"product": "C=C(C)C#CO.C=N", "barrier": 53.5, "reaction_energy": 54.6, "error": 0.6}, {"product": "C=N.CC(C)=C=C=O", "barrier": 58.2, "reaction_energy": 35.8, "error": 0.6}, {"product": "C=C(C)C=C=O.C=N", "barrier": 62.5, "reaction_energy": 22.8, "error": 0.6}, {"product": "C=C(C)C1CNC1=O", "barrier": 65.0, "reaction_energy": -12.6, "error": 0.6}, {"product": "CC(C)=C1C(=O)C1N", "barrier": 66.2, "reaction_energy": 27.5, "error": 0.6}]}

{"reactant": "Cc1nc(O)ns1.Clc1[nH+][c-]co1", "reactions_kcal_mol": [{"product": "CC1=NC(O)(c2coc(Cl)n2)NS1", "barrier": 11.8, "reaction_energy": -45.3, "error": 0.9, "type": "addition"}]}

{"reactant": "CCN(P)OC1=CCC1(O)Cl", "reactions_kcal_mol": [{"product": "CCN(P)[C@H]1C[C@@](O)(Cl)C1=O", "barrier": 27.3, "reaction_energy": -44.5, "error": 2.1, "type": "[1,3] shift of a group"}, {"product": "CC[N+]#[PH2].[O-]C1=CCC1(O)Cl", "barrier": 29.4, "reaction_energy": 21.8, "error": 2.1, "type": "dissociation"}, {"product": "CCN(P)OC1=CCC1=O.Cl", "barrier": 30.8, "reaction_energy": 6.9, "error": 0.8, "type": "loss of hydrogen chloride"}]}

{"reactant": "C=C1NC=CC1(N)F", "reactions_kcal_mol": [{"product": "C=C1NC=CC1=N.F", "barrier": 28.4, "reaction_energy": 4.9, "error": 0.6, "type": "loss of hydrogen fluoride"}, {"product": "C=C1N=CC=C1N.F", "barrier": 34.1, "reaction_energy": 3.1, "error": 0.6, "type": "loss of hydrogen fluoride"}, {"product": "C[C@]12NC=C[C@@]1(F)N2", "barrier": 52.7, "reaction_energy": 11.8, "error": 0.6}, {"product": "C=C1N=CC=C1F.N", "barrier": 55.1, "reaction_energy": 14.0, "error": 0.6, "type": "loss of ammonia"}, {"product": "C=CNC(=C)C(=N)F", "barrier": 69.8, "reaction_energy": 5.0, "error": 0.7}, {"product": "N[C@]1(F)C=CN2C[C@@H]21", "barrier": 73.5, "reaction_energy": 14.9, "error": 0.6}]}